Easiest reactions found, calculated (gas phase, no zero-point energy; products apart; machine-learned potential, ±0.03 eV)

reaction, reaction energy, barrier (eV)
CCO/C(C)=C(/C)C(=O)Cl >> C=C.CC(=O)C(C)C(=O)Cl  0.28  1.87
CCO/C(C)=C(/C)C(=O)Cl >> CCO/C(Cl)=C(/C)C(C)=O  0.14  2.26
CCO/C(C)=C(/C)C(=O)Cl >> CCO/C(C)=C(/C)Cl.[C-]#[O+]  0.49  2.74
CCO/C(C)=C(/C)C(=O)Cl >> CC1=C(Cl)O[C@H](C)O[C@@H]1C  -0.14  3.05
CC(=O)NC12CCC(O)=C1O2 >> CC(=O)N[C@]12CCC(=O)[C@H]1O2  -2.72  0.69
CC(=O)NC12CCC(O)=C1O2 >> CC(=O)/N=C1\CCC(O)=CO1  -2.53  1.23
COC1(F)C=C(Cl)CC1 >> COC1=CC(Cl)=CC1.F  0.65  2.00
COC1(F)C=C(Cl)CC1 >> COC1=CCC(Cl)=C1.F  0.65  2.01
COC1(F)C=C(Cl)CC1 >> COC1=C=C(Cl)CC1.F  2.59  2.15
COC1(F)C=C(Cl)CC1 >> C=O.FC1=CC(Cl)CC1  0.83  2.56
COC1(F)C=C(Cl)CC1 >> CO.FC1=CC(Cl)=CC1  1.11  2.96